Calculated relative energies of isomers, kJ/mol (gas phase, electronic energies; best shapes found; machine-learned potential, ±2 kJ/mol)

CC1=CSC(N)OC1 < C/C(=C\S)COC=N < CC(C=N)(C=S)CO < C[C@@]1(C=S)CO[C@H]1N
0, 35, 59, 77

C[C@H]1O[C@H]2C[C@]1(O)NSN2 < C[C@@H](O)[C@]1(O)CC=NSN1 < CC(O)C(=O)C/C=N\SN
0, 8, 27

CC(Cl)CN=C=O < CC(CCl)N=C=O < O=C=NCCCCl < OC1=NCC(Cl)C1 < CC(Cl)/C=N/C=O
0, 1, 8, 9, 75

N=CCn1cpcn1 < C=CNP1=CN=NC=1 < C/C=N/p1cnnc1
0, 90, 96